Lowest calculated barriers found (gas phase, electronic energies; products apart; closed-shell steps only)

**C=C(C#COCC)CN**
* C=C.C=C(C=C=O)CN, energy change -13 ± 1 kcal/mol, activation energy 34 ± 1 kcal/mol
* C=C=C=COCC.C=N, energy change 23 ± 1 kcal/mol, activation energy 53 ± 1 kcal/mol
* CC(=C=C1OC1C)CN, energy change 3 ± 1 kcal/mol, activation energy 76 ± 1 kcal/mol
* CCOC1=C=C(C)CN1, energy change -10 ± 1 kcal/mol, activation energy 79 ± 1 kcal/mol

**C=NOCN(O)SCC**
* C=NOCN=O.CCS, energy change 21 ± 1 kcal/mol, activation energy 54 ± 1 kcal/mol
* C#N.CCSN(O)CO, energy change -26 ± 1 kcal/mol, activation energy 58 ± 1 kcal/mol
* C=NOC(O)NSCC, energy change -41 ± 1 kcal/mol, activation energy 84 ± 1 kcal/mol

**C=C=C(CS)[OH+][BH2-]C(Cl)=C(C)C**
* C#C[C@@]1(CS)[OH+][BH2-][C@@]1(Cl)C(C)C, energy change -4 ± 1 kcal/mol, activation energy 46 ± 1 kcal/mol

**CC(C)(C)C(C)(O)CCl**
* CC(=O)CC(C)(C)C.Cl, energy change 3 ± 1 kcal/mol, activation energy 57 ± 1 kcal/mol
* C/C(=C\Cl)C(C)(C)C.O, energy change 14 ± 1 kcal/mol, activation energy 69 ± 1 kcal/mol
* C=C(CCl)C(C)(C)C.O, energy change 16 ± 1 kcal/mol, activation energy 70 ± 1 kcal/mol
* CC(=O)C(C)(C)C.CCl, energy change 10 ± 1 kcal/mol, activation energy 88 ± 1 kcal/mol
* C.CC(C)(C)C(=O)CCl, energy change 11 ± 1 kcal/mol, activation energy 89 ± 1 kcal/mol
* CC(=O)CCl.CC(C)C, energy change 12 ± 1 kcal/mol, activation energy 90 ± 1 kcal/mol
* C=C(O)CCl.CC(C)C, energy change 22 ± 1 kcal/mol, activation energy 109 ± 1 kcal/mol

**COC/[O+]=C1/C=CC(=O)C(CC#N)=C1**
* COC/[O+]=C1/C=CC(=O)C(C2C=N2)=C1, energy change 34 ± 1 kcal/mol, activation energy 68 ± 2 kcal/mol

**O[C@@H]1C[C@H](F)O1**
* O=CCC(O)F, energy change -12 ± 1 kcal/mol, activation energy 45 ± 1 kcal/mol
* C=CF.O=CO, energy change 2 ± 1 kcal/mol, activation energy 57 ± 1 kcal/mol
* F.OC1C=CO1, energy change 28 ± 1 kcal/mol, activation energy 63 ± 1 kcal/mol

**O=C1CCNN1**
* OC1=NNCC1, energy change 7 ± 1 kcal/mol, activation energy 53 ± 1 kcal/mol
* OC1=CCNN1, energy change 24 ± 1 kcal/mol, activation energy 76 ± 1 kcal/mol
* N=NCCC=O, energy change 26 ± 1 kcal/mol, activation energy 96 ± 1 kcal/mol

**O=[N+]([O-])C1CCN1**
* C1=NCC1.O=NO, energy change 19 ± 1 kcal/mol, activation energy 30 ± 1 kcal/mol
* O=NOC1CCN1, energy change 1 ± 1 kcal/mol, activation energy 41 ± 1 kcal/mol
* C1=CNC1.O=NO, energy change 27 ± 1 kcal/mol, activation energy 42 ± 1 kcal/mol
* C=C.N=C[N+](=O)[O-], energy change 18 ± 1 kcal/mol, activation energy 69 ± 2 kcal/mol
* N=CCC[N+](=O)[O-], energy change -12 ± 1 kcal/mol, activation energy 74 ± 2 kcal/mol